Calculated reactions, lowest barriers found (electronic energies, gas phase; reactants and products apart; ±0.6 kcal/mol)

reaction, barrier, reaction energy (kcal/mol)
CC(O)C(=O)N(C)O>>CC(O)C(=O)[NH+](C)[O-]  41.4  23.9
CC(O)C(=O)N(C)O>>C[C@H]1O[C@]1(O)N(C)O  48.1  28.4
CC(O)C(=O)N(C)O>>C[C@H](O)[C@@]1(O)ON1C  64.7  21.5
CC(O)C(=O)N(C)O>>C=NC(=O)C(C)O.O  69.9  -13.9
CC(O)C(=O)N(C)O>>C/C(O)=C(\O)N(C)O  70.7  20.0
CC(F)C1=C(O)OCC1>>C/C=C1\CCOC1=O.F  17.8  -10.6
CC(F)C1=C(O)OCC1>>CC(F)C1(C(=O)O)CC1  47.9  -13.3
CC(F)C1=C(O)OCC1>>C=CC1=C(O)OCC1.F  50.4  11.5
CC(F)C1=C(O)OCC1>>CC(F)C(=C=O)CCO  51.6  8.5
CC(F)C1=C(O)OCC1>>C.O=C1OCC/C1=C\F  64.5  0.2
CC(F)C1=C(O)OCC1>>C.O=C1OCC/C1=C/F  67.9  4.3
C=C=C(N)NO.C=CC#CN=N>>C=CC=C=NNC(=C)C(=N)NO  5.2  -62.9
C=C=C(N)NO.C=CC#CN=N>>C=C(C(=N)NO)C(C)C#CN=N  21.4  -50.3